Calculated reaction path (gas phase, no zero-point energy; ±1.6 kJ/mol)

CCOC(=O)C#COC → CC=O.COC=C=C=O (loss of acetaldehyde)

Reactant (Å):
C 0.70 -2.36 0.90
C -0.49 -2.19 -0.01
O -1.58 -1.54 0.66
C -1.62 -0.20 0.73
O -2.49 0.35 1.35
C -0.60 0.54 0.01
C 0.21 1.23 -0.56
O 1.08 1.95 -1.18
C 0.87 3.38 -1.03
H 1.11 -1.39 1.19
H 1.48 -2.93 0.40
H 0.40 -2.90 1.80
H -0.90 -3.15 -0.31
H -0.23 -1.63 -0.91
H 0.99 3.65 0.02
H 1.63 3.85 -1.64
H -0.12 3.64 -1.38

Transition state (Å), 180 kJ/mol above it:
C 0.78 -2.08 1.00
C -0.42 -1.73 0.16
O -1.49 -1.29 0.75
C -1.84 0.29 1.03
O -2.73 0.38 1.79
C -1.02 1.11 0.25
C -0.07 0.66 -0.51
O 0.87 1.13 -1.30
C 0.92 2.56 -1.36
H 0.99 -1.27 1.70
H 1.65 -2.25 0.38
H 0.56 -2.98 1.57
H -0.61 -2.34 -0.73
H 0.01 -0.59 -0.52
H 1.12 2.96 -0.37
H 1.72 2.81 -2.05
H -0.04 2.94 -1.72

Product (Å), at -6 kJ/mol:
C 0.32 -2.63 1.71
C -0.28 -2.76 0.35
O 0.03 -2.07 -0.60
C -1.13 0.48 0.77
O -1.72 -0.09 1.60
C -0.53 1.28 -0.05
C 0.22 1.05 -1.14
O 0.76 2.00 -1.89
C 0.52 3.35 -1.47
H 1.02 -1.80 1.75
H 0.84 -3.56 1.96
H -0.47 -2.50 2.44
H -1.04 -3.54 0.23
H 0.46 0.07 -1.52
H 0.90 3.49 -0.46
H 1.05 3.97 -2.17
H -0.55 3.56 -1.49

Changing bonds at start, saddle and product (Å; atoms numbered as listed): C2–H14 1.09, 1.39, 3.46; O3–C4 1.34, 1.64, 3.11; C7–H14 2.92, 1.25, 1.08